Easiest reactions found, calculated (electronic energies, gas phase; reactants and products apart; machine-learned potential)

product, barrier, reaction energy (kcal/mol)

CSC[C@@](C)(C[SiH2]O)[C@H](C)O
CSC[C@@]1(C)C[Si@H](O)O[C@H]1C.[H][H]	38.0 ± 0.8	-16.5 ± 0.8
C=CC(C)(C[SiH2]O)CSC.O	65.5 ± 0.8	15.4 ± 0.8
C.CSCC(C)(C=O)C[SiH2]O	90.2 ± 0.8	9.8 ± 0.8
CB(O)C(C)(C)C=O
CB1OC(O)C1(C)C	48.3 ± 0.6	13.9 ± 0.6
C=C(C)C=O.CBO	50.9 ± 0.6	27.9 ± 0.6
CB1O[C@@H](C)[C@]1(C)O	59.2 ± 0.6	20.8 ± 0.6
CNCCNN.Cn1[nH]nc(F)os1
CNCCNN/C(F)=N\NN(C)SO	32.6 ± 1.0	-19.7 ± 1.0
F[C@@H](Cl)[C@@H]1C=N1.N=C(CF)N=O
N[C@](CF)(N=O)[C@H]1N=C1[C@@H](F)Cl	38.8 ± 0.8	-22.0 ± 0.8
O=N[C@H](CF)NN1C=C1[C@@H](F)Cl	55.2 ± 2.2	34.5 ± 2.2
C/C(=C/NCO)C(C)N
C/C(=C/N)C(C)N.C=O	43.1 ± 0.7	20.1 ± 0.7
C=O.C[C@@H](N)[C@@H](C)C=N	47.7 ± 0.6	18.1 ± 0.6
C=O.C[C@H](C=N)[C@@H](C)N	52.2 ± 0.6	17.1 ± 0.6
C=N/C=C(/C)C(C)N.O	61.4 ± 0.6	13.1 ± 0.6
C.CC(=C/N)/C=N/CO	68.4 ± 0.6	8.3 ± 0.6
CC#CN(O)S.SC1OCO1
CC([C]N(O)S)SC1OCO1	23.9 ± 0.8	-9.9 ± 0.8